Calculated relative energies of isomers, kcal/mol (gas phase, electronic energies; best shapes found; ±0.6 kcal/mol)

COC1=C(C)C(=N)CC1  0.0
C=C(N)C(=C)C(=C)OC  25.3
C=C(OC)C1=C(N)CC1  25.7

N#CC/C=C\C(=O)O  0.0
N#C[C@@H]1C[C@H]1C(=O)O  3.5
N#C/C=C\C=C(O)O  15.3
OC1=CC=CC=NO1  56.7